Computed activation energies (electronic energies, gas phase; relative to separate molecules; closed-shell steps only; machine-learned potential)

Reactions of C/C=C/NCC.O/N=C1\NOP1

| product | barrier (kJ/mol) | kind |
|---|---|---|
| CC/N=C/C(C)PON/C=N\O | 95 ± 4 |  |
| C=C[C@@H](NCC)N(O)[C@H]1NOP1 | 184 ± 4 | addition |

* * *

Reactions of C#C/C=N\C.C=CC=C

| product | barrier (kJ/mol) | kind |
|---|---|---|
| C/N=C\C1=CCC=CC1 | 92 ± 3 | [4+2] cycloaddition |
| C#CC1CC=CCN1C | 93 ± 3 | [4+2] cycloaddition |
| C#C[C@@H](N=C)[C@H](C)C=C | 137 ± 3 | addition |
| C#CC(CCC=C)N=C | 143 ± 3 | addition |
| C=CC1C=C=CN(C)C1 | 179 ± 9 | [4+2] cycloaddition |

* * *

Reactions of C/N=C\S.CNC

| product | barrier (kJ/mol) | kind |
|---|---|---|
| C/N=C\N(C)C.S | 130 ± 2 |  |

* * *

Reactions of C=NCCC.c1c[nH]cn1

| product | barrier (kJ/mol) | kind |
|---|---|---|
| CCCN1C[C@@H]2N=C[C@H]1N2 | 140 ± 3 | [4+2] cycloaddition |
| CC/C=N/CC1CNC=N1 | 175 ± 3 | addition |
| CCC/N=C\C1N=CCN1 | 246 ± 3 | addition |

* * *

Reactions of C[C+]1CCC(N(C)C)C1

| product | barrier (kJ/mol) | kind |
|---|---|---|
| CC1CCC(=[N+](C)C)C1 | 52 ± 3 |  |
| CN(C)C1CC[CH+]CC1 | 143 ± 3 |  |

* * *

Reactions of CCCC(OC)C(C)=O

| product | barrier (kJ/mol) | kind |
|---|---|---|
| C=CC.CO/C=C(/C)O | 268 ± 2 | loss of propene |
| CCC/C(OC)=C(/C)O | 304 ± 2 | [1,3] hydrogen shift |
| CC/C=C/OC.CC=O | 344 ± 2 | loss of acetaldehyde |
| CC(=O)C(O)CC(C)C | 484 ± 9 |  |